Calculated reactions, lowest barriers found (gas phase, electronic energies; products apart; closed-shell steps only; machine-learned potential)

**CC(=O)OC(C)CCO**
→ CC(=O)OCCC(C)O: Ea = 49.4 ± 0.4 kcal/mol; ΔE = -0.1 ± 0.4 kcal/mol
→ C=CCCO.CC(=O)O: Ea = 51.7 ± 0.4 kcal/mol; ΔE = 17.9 ± 0.4 kcal/mol
→ C/C=C/CO.CC(=O)O: Ea = 53.0 ± 0.4 kcal/mol; ΔE = 16.9 ± 0.4 kcal/mol
→ C/C=C\CO.CC(=O)O: Ea = 69.8 ± 0.4 kcal/mol; ΔE = 18.6 ± 0.4 kcal/mol
→ C=CC(C)OC(C)=O.O: Ea = 70.7 ± 0.4 kcal/mol; ΔE = 13.4 ± 0.4 kcal/mol
→ C=C(O)OC(C)CCO: Ea = 74.6 ± 0.4 kcal/mol; ΔE = 27.0 ± 0.4 kcal/mol
→ C=C=O.CC(O)CCO: Ea = 74.7 ± 0.4 kcal/mol; ΔE = 39.5 ± 0.4 kcal/mol
→ CC(=O)[C@H](O)C[C@H](C)O: Ea = 91.9 ± 0.4 kcal/mol; ΔE = 10.5 ± 0.4 kcal/mol
→ C=O.CC(=O)OC(C)C: Ea = 93.9 ± 0.4 kcal/mol; ΔE = 18.2 ± 0.4 kcal/mol
**CC(=O)OC(CC(F)F)OC(F)(F)F**
→ CC(=O)O.FC(F)/C=C\OC(F)(F)F: Ea = 53.8 ± 1.0 kcal/mol; ΔE = 21.0 ± 1.0 kcal/mol
→ CC(=O)OC(/C=C\F)OC(F)(F)F.F: Ea = 71.2 ± 1.0 kcal/mol; ΔE = 24.2 ± 1.0 kcal/mol
→ C=C(O)OC(CC(F)F)OC(F)(F)F: Ea = 76.7 ± 1.0 kcal/mol; ΔE = 26.4 ± 1.0 kcal/mol
→ C[C@]1(F)O[C@@H](OC(F)(F)F)C[C@@H](F)O1: Ea = 79.8 ± 1.0 kcal/mol; ΔE = 6.1 ± 1.0 kcal/mol
→ C[C@]1(O)O[C@H](OC(F)(F)F)CC1(F)F: Ea = 93.3 ± 1.0 kcal/mol; ΔE = 4.3 ± 1.0 kcal/mol
→ CC(=O)OC(F)(F)F.O=CCC(F)F: Ea = 103.1 ± 1.0 kcal/mol; ΔE = 17.8 ± 1.0 kcal/mol
**C=CCC(OC(C)=O)B(O)O**
→ C=C/C=C\B(O)O.CC(=O)O: Ea = 49.9 ± 0.8 kcal/mol; ΔE = 12.2 ± 0.8 kcal/mol
→ CC(=O)O[C@H]1C[C@@H](C)OB1O: Ea = 58.0 ± 0.8 kcal/mol; ΔE = -8.2 ± 0.8 kcal/mol
→ C=CCC(O)B(O)OC(C)=O: Ea = 59.8 ± 0.8 kcal/mol; ΔE = 8.6 ± 0.8 kcal/mol
→ CC(=O)O[C@H]1C[C@H](C)OB1O: Ea = 61.5 ± 0.8 kcal/mol; ΔE = -7.7 ± 0.8 kcal/mol
→ C=CCC(C)=O.O=CB(O)O: Ea = 65.0 ± 0.8 kcal/mol; ΔE = 31.6 ± 0.8 kcal/mol
→ CC(=O)OC1CCCOB1O: Ea = 70.9 ± 0.8 kcal/mol; ΔE = -9.3 ± 0.8 kcal/mol
**CSCC(OC(C)=O)C(C)(C)C**
→ CC(=O)O.CS/C=C/C(C)(C)C: Ea = 50.2 ± 0.8 kcal/mol; ΔE = 16.4 ± 0.8 kcal/mol
→ C=C(O)OC(CSC)C(C)(C)C: Ea = 75.6 ± 0.8 kcal/mol; ΔE = 27.5 ± 0.8 kcal/mol
→ C=C=O.CSCC(O)C(C)(C)C: Ea = 78.1 ± 0.8 kcal/mol; ΔE = 39.6 ± 0.8 kcal/mol
→ CSCC(O)C(C)(C)CC(C)=O: Ea = 94.3 ± 0.8 kcal/mol; ΔE = 13.2 ± 0.8 kcal/mol
→ COC(CSC)C(C)(C)C.[C-]#[O+]: Ea = 114.8 ± 0.8 kcal/mol; ΔE = 32.1 ± 0.8 kcal/mol
**CC(=O)OC(C)CCF**
→ C/C=C/CF.CC(=O)O: Ea = 49.9 ± 0.6 kcal/mol; ΔE = 17.6 ± 0.6 kcal/mol
→ C=CCCF.CC(=O)O: Ea = 51.8 ± 0.6 kcal/mol; ΔE = 19.1 ± 0.6 kcal/mol
→ C=CC(C)OC(C)=O.F: Ea = 64.1 ± 0.7 kcal/mol; ΔE = 14.5 ± 0.6 kcal/mol
→ C=C(O)OC(C)CCF: Ea = 73.4 ± 0.6 kcal/mol; ΔE = 27.5 ± 0.6 kcal/mol
→ C=C=O.CC(O)CCF: Ea = 76.5 ± 0.6 kcal/mol; ΔE = 40.4 ± 0.6 kcal/mol
→ CC(=O)[C@H](F)C[C@@H](C)O: Ea = 96.3 ± 0.6 kcal/mol; ΔE = 10.8 ± 0.6 kcal/mol
**COc1ccc(CCOC(C)=O)cc1**
→ C=Cc1ccc(OC)cc1.CC(=O)O: Ea = 53.6 ± 0.6 kcal/mol; ΔE = 13.5 ± 0.6 kcal/mol
**CC(=O)OC(CCF)P(C)C**
→ CC(=O)O.CP(C)/C=C/CF: Ea = 51.8 ± 0.8 kcal/mol; ΔE = 15.1 ± 0.8 kcal/mol
→ C=CC(OC(C)=O)P(C)C.F: Ea = 62.9 ± 0.8 kcal/mol; ΔE = 14.1 ± 0.8 kcal/mol
→ C=C=O.CP(C)C(O)CCF: Ea = 77.3 ± 0.8 kcal/mol; ΔE = 42.4 ± 0.8 kcal/mol
→ CP1C[C@](C)(O)O[C@H]1CCF: Ea = 82.1 ± 0.8 kcal/mol; ΔE = 4.8 ± 0.8 kcal/mol
→ C=PC.CC=O.O=CCCF: Ea = 85.4 ± 0.8 kcal/mol; ΔE = 60.8 ± 0.8 kcal/mol
→ CP(C)[C@H]1C[C@H](F)[C@](C)(O)O1: Ea = 92.7 ± 0.8 kcal/mol; ΔE = 5.6 ± 0.8 kcal/mol
**CC(=O)OC(CBr)c1ccccc1**
→ CC(=O)OC1C=CC=C/C1=C\CBr: Ea = 59.0 ± 0.9 kcal/mol; ΔE = 30.6 ± 0.9 kcal/mol
→ Br/C=C/c1ccccc1.CC(=O)O: Ea = 67.8 ± 0.9 kcal/mol; ΔE = 15.0 ± 0.9 kcal/mol
→ C=C=O.OC(CBr)c1ccccc1: Ea = 76.5 ± 0.9 kcal/mol; ΔE = 38.3 ± 0.9 kcal/mol
→ C=C1O[C@H](CBr)[C@H]2C=CC=C[C@@H]2O1: Ea = 96.1 ± 0.9 kcal/mol; ΔE = 54.7 ± 0.9 kcal/mol
**CSC(CS(C)=O)OC(C)=O**
→ C=C(OC(C)=O)SC.CSO: Ea = 37.9 ± 0.8 kcal/mol; ΔE = 21.7 ± 0.8 kcal/mol
→ CC(=O)O.CS/C=C/S(C)=O: Ea = 46.3 ± 0.8 kcal/mol; ΔE = 13.9 ± 0.8 kcal/mol
→ [CH2-][S+](O)CC(OC(C)=O)SC: Ea = 50.0 ± 0.8 kcal/mol; ΔE = 27.8 ± 0.8 kcal/mol
→ CSC([CH-][S+](C)O)OC(C)=O: Ea = 50.4 ± 0.8 kcal/mol; ΔE = 23.5 ± 0.8 kcal/mol
→ C=C=O.CSC(O)CS(C)=O: Ea = 78.5 ± 0.8 kcal/mol; ΔE = 35.7 ± 0.8 kcal/mol
→ CC(=O)CSC(O)CS(C)=O: Ea = 84.5 ± 0.8 kcal/mol; ΔE = 9.2 ± 0.8 kcal/mol
**CC(=O)OC(F)CCl**
→ CC(=O)O.F/C=C/Cl: Ea = 57.2 ± 0.6 kcal/mol; ΔE = 24.0 ± 0.6 kcal/mol
→ CC(=O)O.F/C=C\Cl: Ea = 57.4 ± 0.6 kcal/mol; ΔE = 23.1 ± 0.6 kcal/mol
→ CC(=O)O/C=C\Cl.F: Ea = 64.9 ± 0.6 kcal/mol; ΔE = 19.2 ± 0.6 kcal/mol
→ CC(=O)O/C=C/Cl.F: Ea = 65.7 ± 0.6 kcal/mol; ΔE = 20.5 ± 0.6 kcal/mol
→ C=C=O.OC(F)CCl: Ea = 69.3 ± 0.6 kcal/mol; ΔE = 35.2 ± 0.6 kcal/mol
→ C[C@]1(Cl)OC[C@@H](F)O1: Ea = 75.1 ± 0.6 kcal/mol; ΔE = 11.3 ± 0.6 kcal/mol
→ C=C(O)OC(F)CCl: Ea = 75.7 ± 0.6 kcal/mol; ΔE = 27.2 ± 0.6 kcal/mol
→ C=C(F)OC(C)=O.Cl: Ea = 77.2 ± 0.6 kcal/mol; ΔE = 22.2 ± 0.6 kcal/mol
→ C[C]O.O=C(F)CCl: Ea = 100.9 ± 0.6 kcal/mol; ΔE = 71.1 ± 0.6 kcal/mol
**CC(=O)OC(C#N)C[SiH3]**
→ C[C@H]1O[SiH2]C[C@H](C#N)O1: Ea = 42.8 ± 0.6 kcal/mol; ΔE = -22.0 ± 0.6 kcal/mol
→ CC(=O)O.N#C/C=C\[SiH3]: Ea = 48.3 ± 0.6 kcal/mol; ΔE = 11.4 ± 0.6 kcal/mol
→ C=C(O)OC(C#N)C[SiH3]: Ea = 75.9 ± 0.6 kcal/mol; ΔE = 27.5 ± 0.6 kcal/mol
→ C=C=O.N#CC(O)C[SiH3]: Ea = 76.6 ± 0.6 kcal/mol; ΔE = 38.6 ± 0.6 kcal/mol
**C#CCC(OC(C)=O)[N+](=O)[O-]**
→ C#CCC=O.CC(=O)ON=O: Ea = 43.8 ± 0.8 kcal/mol; ΔE = 17.5 ± 0.8 kcal/mol
→ C#C/C=C\OC(C)=O.O=NO: Ea = 46.7 ± 0.8 kcal/mol; ΔE = 15.8 ± 0.8 kcal/mol
→ C#C/C=C/OC(C)=O.O=NO: Ea = 46.9 ± 0.8 kcal/mol; ΔE = 16.1 ± 0.8 kcal/mol
→ C=C=CO/[N+]([O-])=C/OC(C)=O: Ea = 56.4 ± 0.8 kcal/mol; ΔE = 32.6 ± 0.8 kcal/mol
→ C#CCC(ON=O)OC(C)=O: Ea = 59.1 ± 0.8 kcal/mol; ΔE = -2.5 ± 0.8 kcal/mol
→ C#CCC=O.C=C=O.O=NO: Ea = 61.0 ± 0.8 kcal/mol; ΔE = 48.2 ± 0.8 kcal/mol
→ C#CC/C(OC(C)=O)=[N+](/[O-])O: Ea = 68.5 ± 0.8 kcal/mol; ΔE = 18.6 ± 0.8 kcal/mol